Computed reactions and barriers (electronic energies, gas phase; relative to separate molecules)

FC(F)C1C[NH:1]1.[CH2:2]=[PH:3] → FC(F)C1C[N:1]1[PH:3][CH3:2] (addition): broken N1-H4; formed N1-P3, H4-C2; energy change -133 ± 2 kJ/mol, barrier 120 ± 2 kJ/mol

FC(F)[CH:2]1C[NH:1]1.[CH2:3]=[PH:4] → FC(F)[CH:2]1C[NH:1][PH:4][CH2:3]1 (two become one): broken N1-C2; formed N1-P4, C2-C3; energy change -257 ± 2 kJ/mol, barrier 205 ± 2 kJ/mol

F[CH:1](C1CN1)[F:2].[CH2:3]=[PH:4] → F[C@@H:1]([C@@H]1CN1)[CH2:3][PH:4][F:2] (two become one): broken C1-F2; formed C1-C3, F2-P4; energy change -177 ± 2 kJ/mol, barrier 251 ± 9 kJ/mol

FC(F)[CH:1]1CN1.[CH2:2]=[PH:3] → FC(F)[C:1]1([CH2:2][PH2:3])CN1 (addition): broken C1-H4; formed C1-C2, H4-P3; energy change -112 ± 2 kJ/mol, barrier 271 ± 3 kJ/mol

FC(F)[CH:1]1CN1.[CH2:2]=[PH:3] → FC(F)[C:1]1([PH:3][CH3:2])CN1 (addition): broken C1-H4; formed C1-P3, H4-C2; energy change -128 ± 2 kJ/mol, barrier 286 ± 2 kJ/mol